Easiest reactions found, calculated (gas phase, electronic energies; ±0.5 kcal/mol)

**C=CCCC=[N+]=[N-]**
1. C1=NN2CC2CC1; activation energy 29.6 kcal/mol, ΔE -2.9 kcal/mol
2. C=CC1CC=NN1; activation energy 43.6 kcal/mol, ΔE -16.4 kcal/mol
3. C=C1CCC=NN1; activation energy 53.8 kcal/mol, ΔE -22.0 kcal/mol